[1,3] shift of a group, calculated reaction energy (gas phase, no zero-point energy; closed-shell steps only; from a machine-learned potential)

reaction energy in kJ/mol
OC(C#CBr)C[SiH3] | OC(Br)=C=CC[SiH3] | -30 ± 2
CC[C@@H]1O[C@H]1/N=C(/O)Cl | CC[C@H]1C=N[C@@](O)(Cl)O1 | -91 ± 3
C/C(OCO)=C(/O)CS | C=C(O)C(C)(S)OCO | 11 ± 3
CCC(Br)SC#N | CCC(Br)N=C=S | -24 ± 2
O[C@@]1([C@@H](F)S)CC1=S | C=C1S[C@]1(O)[C@@H](F)S | -50 ± 2
CC(=O)C1=COCC1 | CC(=O)C1(C=O)CC1 | 33 ± 1
O=NS/N=C(/O)S | O=NC(O)(S)N=S | 141 ± 9
COOC(=C=N)N(N)SN | COC(=N)C(=O)N(N)SN | -444 ± 3
O=CP(O)[SiH](O)S | O/P=C/O[SiH](O)S | -57 ± 2
CC(C)C(=O)N(C)S | CO/C(=N/S)C(C)C | 58 ± 2